Loss of chloride, calculated (gas phase, electronic energies; relative to the pair in contact; products in contact; closed-shell steps only; from a machine-learned potential, ±1.9 kJ/mol)

reaction energy, barrier in kJ/mol
- COCCCl.[CH2-]C#N → C=COC.CC#N.[Cl-]: -164, 81
- COCCl.[C-]#N → C=O.CC#N.[Cl-]: -149, 99
- COCCCl.C[S-] → C=COC.CS.[Cl-]: -83, 133
- COCCl.[Br-] → C=O.CBr.[Cl-]: 46, 275
- COCCl.[O-]O → C=O.COO.[Cl-]: -164, 202